Computed reactions, easiest found (electronic energies, gas phase; reactants and products apart)

{"reactant": "BrC1=C2CCN2S1.N#CC=S", "reactions_kcal_mol": [{"product": "Br[C@@]12SC=C=N[C@@]13CCN3S2", "reaction_energy": -18, "barrier": 15, "error": 1, "type": "[4+2] cycloaddition"}]}


{"reactant": "CCCOC(C)(N)OC", "reactions_kcal_mol": [{"product": "CCCO.COC(C)=N", "reaction_energy": 9, "barrier": 47, "error": 1}, {"product": "C=C(N)OCCC.CO", "reaction_energy": 21, "barrier": 53, "error": 1, "type": "loss of methanol"}, {"product": "C=C(N)OC.CCCO", "reaction_energy": 21, "barrier": 54, "error": 1}, {"product": "CCCOC(C)=N.CO", "reaction_energy": 9, "barrier": 59, "error": 1, "type": "loss of methanol"}, {"product": "C=CC.COC(C)(N)O", "reaction_energy": 14, "barrier": 71, "error": 1, "type": "loss of propene"}, {"product": "CC(N)=O.CCCOC", "reaction_energy": -3, "barrier": 76, "error": 1}, {"product": "C.CCCOC(=N)OC", "reaction_energy": 6, "barrier": 90, "error": 1, "type": "loss of methane"}]}


{"reactant": "C=C1[C@@H](N)[Si@@H](N)[Si@H]1C", "reactions_kcal_mol": [{"product": "C=C(C=N)[SiH](C)[SiH-][NH3+]", "reaction_energy": 24, "barrier": 51, "error": 1}, {"product": "C[Si@H]1C[C@H]1[C@@H](N)[Si-]=[NH2+]", "reaction_energy": 23, "barrier": 57, "error": 1}]}


{"reactant": "C=NC1(/N=N/CC=S)[BH2-][NH+]1C", "reactions_kcal_mol": [{"product": "BN(C)/C(N=C)=N\\NCC=S", "reaction_energy": -23, "barrier": 21, "error": 1}, {"product": "C=[NH+][BH2-]C(=N/C)/N=N/CC=S", "reaction_energy": -2, "barrier": 48, "error": 1}, {"product": "C=NC1(N/N=C/C=S)[BH2-][NH+]1C", "reaction_energy": -8, "barrier": 56, "error": 1, "type": "[1,3] hydrogen shift"}]}


{"reactant": "C/C(CCN)=N\\C[SiH2]C(C)C", "reactions_kcal_mol": [{"product": "C/C(=C/CN)NC[SiH2]C(C)C", "reaction_energy": 4, "barrier": 54, "error": 1}]}


{"reactant": "CC(C)=C(F)CC(C)S", "reactions_kcal_mol": [{"product": "C=C(F)C(C)C.CC=S", "reaction_energy": 24, "barrier": 42, "error": 1}, {"product": "CC(C)[C@@]1(F)C[C@H](C)S1", "reaction_energy": -5, "barrier": 55, "error": 2}, {"product": "C[C@@H]1C[C@@H](F)C(C)(C)S1", "reaction_energy": -18, "barrier": 56, "error": 2}, {"product": "C=C(F)C(C)C.C=CS", "reaction_energy": 27, "barrier": 63, "error": 1}, {"product": "C/C=C/C(F)=C(C)C.S", "reaction_energy": 17, "barrier": 69, "error": 1, "type": "loss of hydrogen sulfide"}, {"product": "CC(C)=C=CC(C)S.F", "reaction_energy": 25, "barrier": 71, "error": 1, "type": "loss of hydrogen fluoride"}, {"product": "C=CCC(F)=C(C)C.S", "reaction_energy": 23, "barrier": 72, "error": 1, "type": "loss of hydrogen sulfide"}, {"product": "CC(C)=C(C)F.CC=S", "reaction_energy": 22, "barrier": 78, "error": 1}, {"product": "CC(C)=C(F)C(C)CS", "reaction_energy": 0, "barrier": 87, "error": 2}]}